Calculated reactions, lowest barriers found (gas phase, no zero-point energy; products apart, ions in contact; ±0.03 eV)

C=C=C(C)C(Cl)N(C)C

| product | barrier (eV) | reaction energy (eV) | kind |
|---|---|---|---|
| C=C1C(C)=C[N+]1(C)C.[Cl-] | 1.74 | 0.80 | loss of chloride |
| C#C/C(C)=C\[NH+](C)C.[Cl-] | 2.56 | 0.99 | loss of chloride |
| C=C=C(C)/C=N/C.CCl | 3.25 | 0.59 | loss of chloromethane |